Lowest calculated barriers found (electronic energies, gas phase; relative to separate molecules; products apart, ions in contact; closed-shell steps only; from a machine-learned potential)

C=CC(=O)C1C=C1O
1. C=C/C(O)=C/C=C=O; barrier 18.2 ± 0.3 kcal/mol, reaction energy -35.3 ± 0.3 kcal/mol
2. O=C1[C@@H]2[C@@H]3[C@H]1C[C@@]32O; barrier 42.4 ± 0.3 kcal/mol, reaction energy -12.8 ± 0.3 kcal/mol
3. C=CC(=O)C1CC1=O; barrier 67.7 ± 0.3 kcal/mol, reaction energy -21.6 ± 0.3 kcal/mol

* * *

CON[C@@H]1CC(=O)[C@@H](O)C1
1. CO.N=C1CC(=O)C(O)C1; barrier 61.0 ± 0.8 kcal/mol, reaction energy -20.7 ± 0.7 kcal/mol  (loss of methanol)
2. C=O.N[C@@H]1CC(=O)[C@@H](O)C1; barrier 62.8 ± 2.1 kcal/mol, reaction energy -20.9 ± 0.7 kcal/mol  (loss of formaldehyde)
3. CON1[C@H]2C[C@H](O)[C@]1(O)C2; barrier 72.1 ± 0.7 kcal/mol, reaction energy 16.9 ± 0.7 kcal/mol
4. CON[C@@H]1C=C(O)[C@@H](O)C1; barrier 78.5 ± 0.7 kcal/mol, reaction energy 9.9 ± 0.7 kcal/mol  ([1,3] hydrogen shift)

* * *

CCCC1(Br)C=C(C)CO1
1. Br.CCCc1cc(C)co1; barrier 18.0 ± 0.7 kcal/mol, reaction energy 5.5 ± 0.7 kcal/mol  (loss of hydrogen bromide)
2. C=CC.CC1C=C(Br)OC1; barrier 73.5 ± 0.7 kcal/mol, reaction energy 35.2 ± 0.7 kcal/mol  (loss of propene)
3. CCC.Cc1coc(Br)c1; barrier 81.2 ± 0.7 kcal/mol, reaction energy 16.3 ± 0.7 kcal/mol

* * *

BCOC(=S)CCC
1. B1CO1.CCCC=S; barrier 44.2 ± 0.6 kcal/mol, reaction energy 6.2 ± 0.6 kcal/mol
2. BC(C)CC(=S)OC; barrier 50.2 ± 0.6 kcal/mol, reaction energy 11.9 ± 0.6 kcal/mol

* * *

O=C(O)C1CC=C(P)C1
1. O=C(O)[C@H]1C[C@@H]2P[C@@H]2C1; barrier 54.3 ± 2.1 kcal/mol, reaction energy -3.0 ± 0.6 kcal/mol
2. O=C1O[C@@]2(P)CC[C@@H]1C2; barrier 62.1 ± 0.7 kcal/mol, reaction energy -0.1 ± 0.6 kcal/mol
3. O=C1O[C@@H]2C[C@H]1C[C@H]2P; barrier 66.7 ± 0.6 kcal/mol, reaction energy -0.3 ± 0.6 kcal/mol
4. O=C=O.PC1=CCCC1; barrier 77.6 ± 0.6 kcal/mol, reaction energy -4.0 ± 0.6 kcal/mol  (loss of carbon dioxide)

* * *

CC/C=C(/F)C(=O)Cl
1. C/C=C\C(F)=C(/O)Cl; barrier 42.7 ± 0.6 kcal/mol, reaction energy 16.8 ± 0.6 kcal/mol  ([1,5] hydrogen shift)
2. CCC(Cl)C(F)=C=O; barrier 56.3 ± 0.6 kcal/mol, reaction energy 21.0 ± 0.6 kcal/mol  ([1,3] shift of a group)
3. C/C=C\C(F)=C=O.Cl; barrier 56.6 ± 0.6 kcal/mol, reaction energy 36.9 ± 0.6 kcal/mol  (loss of hydrogen chloride)
4. CC/C=C(/F)Cl.[C-]#[O+]; barrier 67.1 ± 0.7 kcal/mol, reaction energy 9.3 ± 0.6 kcal/mol  (loss of carbon monoxide)
5. O/C(Cl)=C(/F)C1CC1; barrier 72.3 ± 0.6 kcal/mol, reaction energy 26.1 ± 0.6 kcal/mol
6. C=C/C(F)=C(/Cl)OC; barrier 76.7 ± 2.1 kcal/mol, reaction energy 26.7 ± 0.6 kcal/mol  ([1,5] shift of a group)

* * *

COC(C)(O)C(=O)SN=O
1. CC(=O)C(=O)SN=O.CO; barrier 45.5 ± 0.7 kcal/mol, reaction energy 14.3 ± 0.7 kcal/mol  (loss of methanol)
2. CO[C@@]1(C)O[C@]1(O)SN=O; barrier 49.8 ± 0.7 kcal/mol, reaction energy 22.4 ± 0.7 kcal/mol
3. C.COC(=O)C(=O)SN=O; barrier 88.4 ± 0.7 kcal/mol, reaction energy 3.3 ± 0.7 kcal/mol  (loss of methane)

* * *

CC#C/C(C=O)=C/[SiH2]C
1. CC#CC1=CO[SiH](C)C1; barrier 34.1 ± 0.7 kcal/mol, reaction energy -39.5 ± 0.6 kcal/mol
2. CC#CC(/C=[SiH]\C)=C/O; barrier 42.8 ± 0.6 kcal/mol, reaction energy 23.2 ± 0.6 kcal/mol  ([1,5] hydrogen shift)
3. CC=C=C(C=O)C1C[SiH2]1; barrier 82.3 ± 0.6 kcal/mol, reaction energy 18.9 ± 0.6 kcal/mol

* * *

CC1=[O+]C1(C)C
1. CC(C)(C)C#[O+]; barrier 15.3 ± 0.2 kcal/mol, reaction energy -24.1 ± 0.2 kcal/mol
2. C=CC.CC#[O+]; barrier 23.8 ± 0.2 kcal/mol, reaction energy 1.0 ± 0.2 kcal/mol  (loss of propene)
3. CC(C)CC#[O+]; barrier 37.0 ± 0.2 kcal/mol, reaction energy -20.2 ± 0.2 kcal/mol
4. C=C[O+]=C(C)C; barrier 50.4 ± 0.3 kcal/mol, reaction energy -9.3 ± 0.2 kcal/mol

* * *

C=C(CC)[Si]1(C)CC1
1. C=C[SiH](C)C(=C)CC; barrier 62.9 ± 0.6 kcal/mol, reaction energy -7.3 ± 0.6 kcal/mol
2. CCC1=C[Si]1(C)CC; barrier 74.9 ± 0.6 kcal/mol, reaction energy 1.0 ± 0.6 kcal/mol
3. C=C(CC)[Si](=C)CC; barrier 75.5 ± 2.1 kcal/mol, reaction energy 11.3 ± 0.6 kcal/mol
4. C/C=C1/C[Si]1(C)CC; barrier 81.0 ± 0.6 kcal/mol, reaction energy 4.8 ± 0.6 kcal/mol
5. CC/C=C/[Si]1(C)CC1; barrier 82.2 ± 0.6 kcal/mol, reaction energy -0.3 ± 0.6 kcal/mol

* * *

COC/N=C(\C)S
1. COCNC(C)=S; barrier 24.8 ± 0.5 kcal/mol, reaction energy -13.6 ± 0.5 kcal/mol  ([1,3] hydrogen shift)
2. C=NC(=C)S.CO; barrier 52.4 ± 0.5 kcal/mol, reaction energy 22.4 ± 0.5 kcal/mol  (loss of methanol)
3. C=NC(C)S.C=O; barrier 52.8 ± 0.5 kcal/mol, reaction energy 17.2 ± 0.5 kcal/mol  (loss of formaldehyde)
4. C=NC(C)(S)OC; barrier 62.8 ± 0.5 kcal/mol, reaction energy 4.0 ± 0.5 kcal/mol  ([1,3] shift of a group)

* * *

N=C1CC=CP1.O=C=C1C2=NC12
1. N=C1C[C@@H]2C(=O)C3=C4[C@H]3N4[C@@H]2P1; barrier 26.7 ± 0.8 kcal/mol, reaction energy 0.2 ± 0.8 kcal/mol  ([4+2] cycloaddition)
2. N=C1C=CC=[PH+]1.[O-]/C=C1/C2=NC21; barrier 43.6 ± 2.2 kcal/mol, reaction energy 22.9 ± 2.2 kcal/mol  (hydrogen transfer between molecules)